Computed reactions, easiest found (gas phase, no zero-point energy; machine-learned potential)

From C=C1C(=S)CCN1O

| product | reaction energy (kcal/mol) | barrier (kcal/mol) |
|---|---|---|
| CC1=[N+]([O-])CCC1=S | -17 ± 1 | 29 ± 1 |
| ON1CCC2=C1CS2 | 20 ± 1 | 43 ± 1 |
| OCC1=NCCC1=S | -38 ± 1 | 49 ± 1 |
| C=C1C(=[SH+])CCN1[O-] | 30 ± 2 | 51 ± 1 |
| C=C1N2CCC1(S)O2 | 27 ± 1 | 72 ± 1 |
| C=C(N=O)C(=S)CC | 22 ± 1 | 106 ± 1 |